Hydrogen shift, carried by another molecule, calculated (gas phase, no zero-point energy; relative to separate molecules; products apart, ions in contact; ±4 kJ/mol)

(barrier, reaction energy; kJ/mol)
NC1(F)CCC1.O=C(S)C(=O)Cl → O=C([S-])C(=O)Cl.[NH3+]C1(F)CCC1: 114, 23
CC#CC(=O)Br.Oc1nnon1 → CC#CC(=O)Br.O=c1nno[nH]1: 152, 38
CNC(=O)NC.Cc1c[nH]nc1Cl → CNC(=O)NC.Cc1cn[nH]c1Cl: 117, 7
O=C(O)CCF.OC#CC1=NC1 → O=C(O)CCF.O=C=CC1=NC1: 189, -144
FC(CP)CS.OC1=CN(P)O1 → FC(CP)CS.O=C1CN(P)O1: 169, -131